Substituent effects on [R]COC(=O)OC with hydroxylamine (addition), calculated (gas phase, electronic energies; relative to separate molecules; closed-shell steps only; lowest routes found; ±0.7 kcal/mol)

R = chloro: COC(=O)OCCl.NO → COC(O)(NO)OCCl

| R | barrier (kcal/mol) | reaction energy (kcal/mol) |
|---|---|---|
| carboxy | 37.4 | 5.4 |
| methylsulfonyl | 37.6 | -0.2 |
| cyano | 38.7 | 2.5 |
| bromo | 40.7 | 1.5 |
| hydroxy | 41.0 | 4.6 |
| oxiranyl | 43.1 | 3.7 |
| methylthio | 43.1 | 4.3 |
| 2-hydroxyethyl | 43.3 | 3.2 |
| trimethylsilyl | 43.6 | 4.2 |
| fluoromethyl | 43.7 | 5.5 |
| chloro | 43.7 | 2.3 |
| methoxymethyl | 45.2 | 5.5 |
| amino | 46.6 | 8.7 |